Calculated barriers (electronic energies, gas phase; relative to separate molecules; from a machine-learned potential)

{
  "reactant": "C=P.ClC/C=C\\c1cccs1",
  "reactions_kcal_mol": [
    {
      "product": "ClC[C@H]1C=C2SC=C[C@@H]2CP1",
      "barrier": 16.3,
      "error": 0.8,
      "type": "[4+2] cycloaddition"
    },
    {
      "product": "ClC/C=C\\[C@]12C=C[C@H](PC1)S2",
      "barrier": 17.4,
      "error": 0.8,
      "type": "[4+2] cycloaddition"
    },
    {
      "product": "PCC(/C=C/Cl)c1cccs1",
      "barrier": 25.4,
      "error": 0.8,
      "type": "addition"
    },
    {
      "product": "C=PC1C=CS/C1=C/CCCl",
      "barrier": 33.0,
      "error": 2.1,
      "type": "addition"
    }
  ]
}